Easiest reactions found, calculated (electronic energies, gas phase; products apart; closed-shell steps only)

C[C@@H]1CC(=C=N)[C@H](C)[SiH2]1

| product | barrier (kJ/mol) | reaction energy (kJ/mol) | kind |
|---|---|---|---|
| C=C[SiH2]C(C)CC#CN | 239 ± 3 | +117 ± 3 |  |
| C=C[SiH2]C(C)C(=C)C=N | 256 ± 3 | +21 ± 3 |  |
| C/C=C(/C#N)CC(C)[SiH3] | 264 ± 3 | -31 ± 3 |  |
| C[C@@H]1C[C@@]2(C=N2)[C@H](C)[SiH2]1 | 273 ± 3 | +67 ± 3 |  |
| C[C@@H]1C[C@]2(C=N2)[C@H](C)[SiH2]1 | 274 ± 3 | +67 ± 3 |  |
| C[C@@H]1[SiH2][C@]2(C)C[C@]12[C]N | 300 ± 3 | +174 ± 3 |  |
| C.CC1CC(C#N)=C[SiH2]1 | 329 ± 9 | -44 ± 3 | loss of methane |


N=C=C(Br)C1C=CC=N1

| product | barrier (kJ/mol) | reaction energy (kJ/mol) | kind |
|---|---|---|---|
| N=C=C(Br)C1=NC=CC1 | 107 ± 3 | -20 ± 3 | [1,5] hydrogen shift |
| N=C=C(Br)c1ccc[nH]1 | 135 ± 3 | -78 ± 3 | [1,5] hydrogen shift |
| N=C=C(Br)C1C=CN=C1 | 157 ± 3 | +12 ± 3 | [1,5] shift of a group |
| N#C[C@@]1(Br)[C@H]2C=CCN21 | 197 ± 3 | -15 ± 3 |  |
| N=C=C(Br)n1cccc1 | 199 ± 3 | -26 ± 3 | [1,5] shift of a group |
| BrC#CNC1C=CN=C1 | 238 ± 3 | +121 ± 3 | [3,3] sigmatropic shift |
| Br[C@@]1([C@@H]2C=CC=N2)C=N1 | 269 ± 3 | +48 ± 3 |  |


C[BH2-][S+]=C=NC

| product | barrier (kJ/mol) | reaction energy (kJ/mol) | kind |
|---|---|---|---|
| CBS/C=N/C | 47 ± 2 | -113 ± 2 | [1,3] hydrogen shift |
| BS/C(C)=N/C | 169 ± 2 | -66 ± 2 | [1,3] shift of a group |
| C=N/C=[S+]/[BH2-]C | 324 ± 2 | +56 ± 2 | [1,3] hydrogen shift |


C=C1CC=C(C)C(F)=NN1

| product | barrier (kJ/mol) | reaction energy (kJ/mol) | kind |
|---|---|---|---|
| C=C1C=CC(C)=C(F)NN1 | 178 ± 3 | +32 ± 3 | [1,5] hydrogen shift |
| CC1=CCC(C)=NN=C1F | 245 ± 3 | -36 ± 3 | [1,3] hydrogen shift |
| C=C1CC=C(C)C(F)=[NH+][N-]1 | 277 ± 3 | +87 ± 3 | [1,2] hydrogen shift |
| C=C1CC=C(C)C#[N+][N-]1.F | 335 ± 3 | +231 ± 3 | loss of hydrogen fluoride |